Lowest calculated barriers found (gas phase, no zero-point energy; products apart; closed-shell steps only; from a machine-learned potential)

Reactions of O/C=N/C(Cl)C1OO1

| product | reaction energy (kcal/mol) | barrier (kcal/mol) |
|---|---|---|
| O=C(O)C(Cl)/N=C/O | -87.4 ± 0.6 | 32.6 ± 2.2 |
| O=COC(O)/N=C/Cl | -73.8 ± 0.6 | 33.5 ± 2.1 |
| O=CNC(Cl)C1OO1 | -10.5 ± 0.6 | 37.7 ± 0.6 |

Reactions of C=C(N)[C@@H]1N(N)C[C@]1(C)N

| product | reaction energy (kcal/mol) | barrier (kcal/mol) |
|---|---|---|
| C=C(C)N.C=C(N)/C=N/N | 0.8 ± 0.7 | 52.1 ± 2.1 |

Reactions of OC#CONCO

| product | reaction energy (kcal/mol) | barrier (kcal/mol) |
|---|---|---|
| N=CO.O=C=CO | -63.3 ± 0.6 | 10.9 ± 0.6 |
| C=NOC#CO.O | 6.3 ± 0.5 | 56.4 ± 0.5 |

Reactions of CC[C@@]1(OCNC)C[C@@H]1O

| product | reaction energy (kcal/mol) | barrier (kcal/mol) |
|---|---|---|
| CCC(=O)C(O)CCNC | -31.1 ± 0.7 | 59.4 ± 0.7 |
| CC/C(OCNC)=C(\C)O | -15.4 ± 0.7 | 71.8 ± 2.1 |
| CC[C@H]1C[C@@H]1O.CNC=O | -10.5 ± 0.7 | 94.8 ± 0.7 |

Reactions of CC[C@@H](C)[C@@](C)(P)Cl

| product | reaction energy (kcal/mol) | barrier (kcal/mol) |
|---|---|---|
| CCC(C)C(C)=P.Cl | 14.4 ± 0.6 | 46.3 ± 0.6 |
| CC/C(C)=C(/C)P.Cl | 15.9 ± 0.6 | 51.9 ± 0.6 |
| C=C(P)C(C)CC.Cl | 17.4 ± 0.6 | 52.2 ± 0.6 |
| CC[C@@](C)(P)[C@@H](C)Cl | -0.4 ± 0.6 | 66.6 ± 0.6 |
| CC(=P)Cl.CCCC | 21.5 ± 0.6 | 87.8 ± 0.6 |

Reactions of CCN1CC(=S)S1

| product | reaction energy (kcal/mol) | barrier (kcal/mol) |
|---|---|---|
| CC/[N+]([S-])=C/C=S | 1.5 ± 0.5 | 46.5 ± 0.5 |
| C=NCC.S=C=S | -12.9 ± 0.5 | 46.8 ± 2.1 |